Loss of hydrogen cyanide, calculated (electronic energies, gas phase; products apart; closed-shell steps only; machine-learned potential, ±0.03 eV)

barrier, reaction energy in eV
CN(C=N)CO>>C#N.CNCO  2.98  0.87
N=CP1CCCC1N>>C#N.NC1CCCP1  2.57  0.43
C=NC(=C)N=C=NN>>C#N.C=C=N/C=N/N  2.06  0.40
CC[C@@](O)(OC)[C@](C)(N)C=N>>C#N.CC[C@@](O)(OC)[C@H](C)N  4.28  0.29
C=N[C@@]1(O)C=CC[C@@H]1C>>C#N.CC1CCC=C1O  1.97  0.13
CC(C=O)C(C)(C)C=N>>C#N.CC(C)C(C)C=O  4.42  0.38